Calculated reactions (gas phase, no zero-point energy; machine-learned potential, ±0.5 kcal/mol)

Reactant: C1=C2[C-](P3CN3)[O+]12
Product: O=CC#CP1CN1
Barrier: 3 kcal/mol

Reactant: C1=C2[C-](P3CN3)[O+]12
Product: C#CC(=O)P1CN1
Barrier: 4 kcal/mol